Computed reactant, transition state and product (electronic energies, gas phase; machine-learned potential, ±0.5 kcal/mol)

CON/C(=N\C=O)C1=NC1 → CO/N=C(\N=C/O)C1=NC1 ([1,5] hydrogen shift)

Start (Å)
C -1.99 -1.55 1.13
O -0.82 -0.77 1.40
N -0.73 0.27 0.48
C 0.46 0.31 -0.23
N 1.30 -0.63 -0.43
C 1.15 -1.92 0.07
O 1.87 -2.42 0.90
C 0.68 1.62 -0.83
N 0.16 2.76 -0.77
C 1.42 2.54 -1.65
H -1.94 -1.96 0.12
H -1.98 -2.34 1.87
H -2.89 -0.94 1.23
H -0.97 1.16 0.91
H 0.37 -2.50 -0.46
H 2.33 2.99 -1.28
H 1.26 2.57 -2.72

Saddle point (Å), 36.2 kcal/mol above the start
C -2.54 -1.12 0.74
O -1.13 -1.29 0.69
N -0.57 0.05 0.65
C 0.42 0.08 -0.29
N 1.31 -0.87 -0.47
C 1.63 -1.49 0.70
O 1.15 -1.22 1.82
C 0.60 1.35 -0.98
N 0.10 2.51 -1.00
C 1.31 2.19 -1.92
H -2.91 -0.67 -0.18
H -2.94 -2.13 0.86
H -2.82 -0.51 1.59
H 0.26 -0.30 1.53
H 2.47 -2.18 0.65
H 2.24 2.66 -1.65
H 1.08 2.12 -2.98

Product (Å), -5.2 kcal/mol from the start
C -2.58 -1.06 1.00
O -1.20 -1.05 0.64
N -0.92 0.17 0.04
C 0.29 0.23 -0.41
N 1.28 -0.74 -0.47
C 1.61 -1.49 0.51
O 1.12 -1.53 1.74
C 0.63 1.49 -1.05
N 0.27 2.70 -1.08
C 1.48 2.25 -1.93
H -3.19 -0.95 0.11
H -2.75 -2.03 1.46
H -2.79 -0.26 1.70
H 0.20 -1.19 1.71
H 2.44 -2.17 0.38
H 2.45 2.61 -1.60
H 1.32 2.22 -3.00

Bond lengths, start to saddle to product (Å; atoms in order): N3–H14 1.01, 1.26, 2.44; O7–H14 4.56, 1.32, 0.98


C=CS/C=C/F → C#C.FCC=S (loss of acetylene)

Start (Å)
C 0.48 -0.56 -1.71
C 0.99 -1.23 -0.68
S 0.78 -0.88 1.03
C -0.01 0.68 0.95
C -1.22 0.83 1.48
F -1.81 2.03 1.54
H 0.70 -0.87 -2.72
H -0.16 0.30 -1.57
H 1.61 -2.10 -0.83
H 0.52 1.52 0.53
H -1.82 0.04 1.91

Saddle point (Å), 63.8 kcal/mol above the start
C 0.09 -0.71 -1.48
C 1.02 -1.26 -0.86
S 1.05 -0.82 1.39
C 0.32 0.65 1.27
C -0.95 0.68 0.63
F -1.49 1.90 0.39
H -0.45 -0.52 -2.38
H -0.60 0.18 -0.47
H 1.88 -1.89 -0.82
H 0.88 1.58 1.32
H -1.69 -0.04 0.95

Product (Å), +37.2 kcal/mol from the start
C 0.17 -0.88 -2.55
C 0.91 -1.33 -1.71
S 1.19 -0.74 2.09
C 0.45 0.60 1.58
C -0.89 0.61 0.91
F -1.39 1.90 0.87
H -0.48 -0.48 -3.29
H -0.77 0.25 -0.11
H 1.56 -1.74 -0.97
H 0.91 1.58 1.69
H -1.59 -0.03 1.44

Bond lengths, start to saddle to product (Å; atoms in order): C1–H8 1.08, 1.52, 2.84; C2–S3 1.75, 2.29, 3.86; C5–H8 3.28, 1.25, 1.09


C[C@@H]1C[C@@]2(CO)C=CC(=C2)O1 → C=CC.O=C1C=CC(CO)=C1 (retro-[4+2] cycloaddition)

Start (Å)
C 2.34 0.31 -1.66
C 0.98 0.63 -1.08
C 0.81 0.01 0.35
C -0.69 -0.31 0.80
C -0.78 -1.00 2.13
O -2.10 -1.42 2.41
C -1.48 0.97 0.64
C -1.73 1.14 -0.67
C -1.13 -0.03 -1.33
C -1.02 -1.09 -0.46
O -0.02 0.20 -2.11
H 2.44 -0.77 -1.79
H 3.13 0.66 -1.01
H 2.45 0.79 -2.63
H 0.85 1.71 -1.00
H 1.37 -0.92 0.40
H 1.26 0.72 1.05
H -0.49 -0.33 2.94
H -0.09 -1.85 2.15
H -2.44 -1.82 1.60
H -1.72 1.63 1.46
H -2.15 2.00 -1.17
H -0.36 -1.90 -0.75

Saddle point (Å), 18.1 kcal/mol above the start
C 2.33 0.10 -1.62
C 1.29 0.79 -0.82
C 0.89 0.25 0.47
C -0.73 -0.32 0.71
C -0.73 -1.04 2.04
O -2.05 -1.44 2.38
C -1.56 0.95 0.60
C -1.82 1.15 -0.70
C -1.11 0.04 -1.41
C -0.96 -1.05 -0.53
O -0.23 0.31 -2.28
H 2.13 -0.97 -1.66
H 3.31 0.23 -1.15
H 2.38 0.48 -2.63
H 1.11 1.84 -1.00
H 1.51 -0.61 0.75
H 0.94 1.03 1.23
H -0.39 -0.39 2.84
H -0.06 -1.90 1.99
H -2.43 -1.85 1.60
H -1.80 1.57 1.44
H -2.28 2.00 -1.17
H -0.30 -1.86 -0.81

Product (Å), -38.8 kcal/mol from the start
C 2.22 0.68 -0.72
C 1.74 1.42 0.49
C 1.77 0.94 1.73
C -1.09 -0.84 0.01
C -1.00 -1.51 1.34
O -2.25 -1.47 2.02
C -1.57 0.57 -0.14
C -1.56 0.91 -1.43
C -1.08 -0.28 -2.21
C -0.80 -1.35 -1.19
O -0.94 -0.36 -3.41
H 2.53 -0.33 -0.46
H 3.07 1.20 -1.17
H 1.44 0.63 -1.48
H 1.36 2.42 0.32
H 2.15 -0.05 1.93
H 1.41 1.52 2.57
H -0.30 -0.97 1.98
H -0.64 -2.54 1.23
H -2.89 -1.95 1.49
H -1.86 1.18 0.70
H -1.85 1.84 -1.89
H -0.44 -2.33 -1.44

Changing bonds at start, saddle and product (Å; atoms numbered as listed): C2–O11 1.50, 2.16, 5.05; C3–C4 1.60, 1.74, 3.78